Substituent effects on [R]C1=CC1 with formic acid (addition), calculated (gas phase, no zero-point energy; relative to separate molecules; lowest routes found; machine-learned potential, ±0.5 kcal/mol)

R = 2-hydroxyethyl: O=CO.OCCC1=CC1 → O=CO[C@H]1C[C@@H]1CCO

| R | barrier (kcal/mol) | reaction energy (kcal/mol) |
|---|---|---|
| acetyl | 21 | -42 |
| H | 25 | -40 |
| carboxymethyl | 26 | -38 |
| methoxymethyl | 27 | -39 |
| 4-chlorophenyl | 28 | -35 |
| hydroxymethyl | 29 | -38 |
| 4-methylphenyl | 29 | -34 |
| phenoxy | 30 | -39 |
| 2-hydroxyethyl | 30 | -36 |
| dimethylamino | 35 | -35 |